Isomers, calculated energies in kcal/mol (gas phase, no zero-point energy; best shapes found)

| isomer | energy |
|---|---|
| C=CCC(=S)NO | 0.0 |
| C=CC/C(S)=N/O | 1.8 ± 0.5 |
| CC1CC(=S)N1O | 2.8 ± 0.5 |
| CC1C=C(S)N1O | 24.2 ± 0.5 |
| CC1CC(=S)[NH+]1[O-] | 37.1 ± 0.5 |

| isomer | energy |
|---|---|
| CNN(C)C#CC(=O)NN | 0.0 |
| CN[N+](C)=C=C/C([O-])=N/N | 21.1 ± 2.1 |
| CNN(C)C=C=C([O-])[NH+]=N | 31.1 ± 0.7 |

| isomer | energy |
|---|---|
| O=C1C=COC1=S | 0.0 |
| O=C/C=C1/OC1=S | 39.0 ± 0.5 |
| O=CC1C(=O)C1=S | 47.8 ± 0.6 |
| OC1=C=COC1=S | 57.6 ± 2.1 |

| isomer | energy |
|---|---|
| CC(C)c1c[nH]c(=O)[nH]c1=N | 0.0 |
| CC(C)c1c[nH]c(=O)nc1N | 0.3 ± 0.8 |
| CC(C)c1cnc(=O)[nH]c1N | 8.5 ± 0.8 |
| CC(C)C1C=[NH+]C([O-])=NC1=N | 40.9 ± 0.8 |

| isomer | energy |
|---|---|
| C/N=C1\O[C@H](C)C[C@@H]1C | 0.0 |
| C=CCC(C)C(=O)NC | 0.0 |
| CNC1=C(C)CC(C)O1 | 12.4 ± 0.6 |
| CN=C=C(C)CC(C)O | 32.3 ± 0.6 |

| isomer | energy |
|---|---|
| CCN1C(=O)[C@H](Br)NC[C@@H]1O | 0.0 |
| CCNC(=O)C(Br)NCC=O | 9.2 ± 0.8 |
| CC/N=C(\O)CNC(Br)C=O | 22.0 ± 0.8 |
| CC/N=C(\O)C(Br)NCC=O | 23.5 ± 0.8 |

| isomer | energy |
|---|---|
| C=NCOC(=O)CN=C | 0.0 |
| O=CCN1CN(C=O)C1 | 7.6 ± 0.7 |
| O=C1CN2CN(CO1)C2 | 9.6 ± 0.7 |
| C=NC[N+](=C)CC(=O)[O-] | 18.6 ± 0.7 |
| C=C(O)OCN1C=NC1 | 23.3 ± 0.7 |

| isomer | energy |
|---|---|
| C#Cc1c[nH]c(=O)nc1N | 0.0 |
| C#Cc1cnc(=O)[nH]c1N | 6.7 ± 0.7 |
| C#CC(C=N)C(=N)N=C=O | 38.4 ± 0.7 |

| isomer | energy |
|---|---|
| Nc1nc(O)ncc1C1CC1 | 0.0 |
| Nc1nc(=O)[nH]cc1C1CC1 | 0.7 ± 0.8 |
| N=c1[nH]c(=O)[nH]cc1C1CC1 | 1.3 ± 0.8 |
| N=C1N=C([O-])[NH+]=CC1C1CC1 | 44.0 ± 0.8 |

| isomer | energy |
|---|---|
| CC[C@H]1CCCS[C@H]1C | 0.0 |
| C/C=C(/CC)CCCS | 19.3 ± 0.7 |
| CCC1(CC)CCC1S | 23.3 ± 0.7 |